Calculated reactions, lowest barriers found (electronic energies, gas phase; relative to separate molecules; products in contact; machine-learned potential, ±0.6 kcal/mol)

reaction, barrier, reaction energy (kcal/mol)
C/C=C1\NS1.OC1=CNC1Br>>C[C@@H]([C@@H]1NS1)[C@H]1N[C@@H](Br)C1=O  26  -52
C/C=C1\NS1.OC1=CNC1Br>>C[C@@H](C1=NS1)[C@]1(O)CN[C@@H]1Br  33  -41
C/C=C(N)/N=C(\C)OCC>>C=C(/N=C(/N)CC)OCC  38  +3
C#CC1C[S+]1C(C)=O>>CC(=O)/C=C1/C2C[S+]12  18  -6
C#CC1C[S+]1C(C)=O>>CC1=[S+]CC=C=CO1  21  +1
C#CC1C[S+]1C(C)=O>>C#CC(=C)/[S+]=C(/C)O  36  -7
C#CC1C[S+]1C(C)=O>>C=C1C2C[S+]12.C=C=O  38  +19